Calculated reaction energies (gas phase, no zero-point energy; products apart, ions in contact; closed-shell steps only)

**ClC1=COC12CS2**
1. O=C/C(Cl)=C1\CS1; ΔE -23.8 ± 0.5 kcal/mol
2. S/C=C1/OC=C1Cl; ΔE 2.3 ± 0.5 kcal/mol

**C=NC(C)(OCC)/C(C)=C/C**
1. C/C=C(C)/C(C)=N/C.CC=O; ΔE 3.0 ± 0.8 kcal/mol

**O=CSCC#CCl**
1. C=C=CCl.O=C=S; ΔE -17.7 ± 0.5 kcal/mol
2. C=C=C(Cl)OC=S; ΔE 10.7 ± 0.5 kcal/mol
3. O=C/C(Cl)=C1/CS1; ΔE -12.6 ± 0.5 kcal/mol
4. S=COCC#CCl; ΔE 12.1 ± 0.5 kcal/mol
5. C=C=C(Cl)C1OS1; ΔE 27.9 ± 0.5 kcal/mol
6. OC1SC=C=C1Cl; ΔE 28.5 ± 2.1 kcal/mol

**CCOC(CCN)OCO**
1. C=O.CCOC(O)CCN; ΔE 13.0 ± 0.7 kcal/mol
2. C=C.NCCC(O)OCO; ΔE 16.5 ± 0.7 kcal/mol
3. CCOC(=O)CCN.CO; ΔE -7.9 ± 0.7 kcal/mol
4. CC=O.NCCCOCO; ΔE 11.2 ± 0.7 kcal/mol
5. C=N.CCOC(C)OCO; ΔE 20.8 ± 0.7 kcal/mol

**CN[C@](N)(F)[C@]1(C=S)C[C@H]1C**
1. CNC(=N)[C@]1(C=S)C[C@H]1C.F; ΔE 7.9 ± 0.8 kcal/mol
2. C=CC/C(=C\S)C(N)(F)NC; ΔE -0.1 ± 0.8 kcal/mol
3. C/C=C\C(=C/S)C(N)(F)NC; ΔE -4.0 ± 0.8 kcal/mol

**CC#COC(C)C#CCl**
1. CC=C=C(Cl)C(C)=C=O; ΔE -48.5 ± 0.6 kcal/mol
2. C=CC#CCl.CC=C=O; ΔE -14.6 ± 0.6 kcal/mol

**C=C(S)/C(OC)=C(/N)C#N**
1. C=C1S[C@]1(OC)[C@@H](N)C#N; ΔE 10.7 ± 0.7 kcal/mol
2. C=C(S)/C([O-])=C(\C#N)[NH2+]C; ΔE 2.0 ± 0.7 kcal/mol
3. COC1=C(S)CN=C=C1N; ΔE 44.1 ± 2.1 kcal/mol
4. CO/C(C(C)=S)=C(\N)C#N; ΔE -4.0 ± 0.7 kcal/mol

**[O-]Cc1ccc(Cl)cc1**
1. OCc1[c-]cc(Cl)cc1; ΔE 11.7 ± 0.6 kcal/mol
2. O=CC1C=C[C-](Cl)C=C1; ΔE 16.2 ± 0.6 kcal/mol
3. O[CH-]c1ccc(Cl)cc1; ΔE 11.1 ± 0.6 kcal/mol
4. [CH2-]Oc1ccc(Cl)cc1; ΔE 35.7 ± 0.7 kcal/mol
5. C=C1C=CC(Cl)=CC1[O-]; ΔE 26.6 ± 0.6 kcal/mol
6. C#C/C=C\C1=COC1.[Cl-]; ΔE 46.4 ± 0.6 kcal/mol
7. C=C1C=CC(=O)C=C1.[Cl-]; ΔE -19.6 ± 0.6 kcal/mol